Isomers by computed energy, kcal/mol (electronic energies, gas phase; best shapes found)

isomer,energy
C/C=C(/C)P(C)C,0.0
C=C(CC)P(C)C,1.4 ± 0.5
C=CC(C)P(C)C,1.8 ± 0.5
CP(C)C1(C)CC1,6.0 ± 0.5
C[PH]1(C)CC12CC2,70.7 ± 0.5

isomer,energy
C=C(F)/C=C/C,0.0
C=C(F)/C=C\C,2.7 ± 0.4
CC1C=C(F)C1,11.3 ± 0.4
F[C@H]1C[C@@H]2C[C@@H]21,18.1 ± 0.4
CC1C/C1=C\F,23.9 ± 0.4
C[C@@H]1[C@H]2[C@@H](F)[C@H]12,31.4 ± 0.4
CC1C=C1CF,38.7 ± 0.4

isomer,energy
O=C1CC2=C(S1)C(=S)C2,0.0
O=C1CC12CC(=S)C2=S,38.7 ± 0.6
O=C1CC12C=C(S)C2=S,41.3 ± 0.6

isomer,energy
CN=C=C(CN)NP,0.0
NC/C(NP)=C1/CN1,9.4 ± 0.6
NC[C@]1(NP)[C@H]2CN21,14.8 ± 0.6
C=C([NH-])/C(CN)=[NH+]/P,23.9 ± 2.1
CC1=C(NP)C[NH2+][N-]1,23.9 ± 0.6

isomer,energy
CC1=C[C@H](F)O[C@H]1S,0.0
C[C@]1(C=O)S[C@@H]1CF,4.4 ± 0.6
CC(S)(C=O)/C=C\F,13.0 ± 0.6
C[C@]1(/C=C\F)S[C@H]1O,17.0 ± 0.6

isomer,energy
CO/C(CCO)=N\C(C)C,0.0
COC1COCN1C(C)C,6.6 ± 0.7
C=C(OC)N(CO)C(C)C,9.2 ± 0.7